Lowest calculated barriers found (electronic energies, gas phase; products apart; closed-shell steps only)

{"reactant": "C/C=N/CN1CC1F", "reactions_kj_mol": [{"product": "C/C=N/C=N/CCF", "reaction_energy": -87, "barrier": 248, "error": 2}, {"product": "C/C=N/C=N\\CCF", "reaction_energy": -82, "barrier": 264, "error": 2}]}

{"reactant": "N/C(OCCO)=C1\\NC1OCl", "reactions_kj_mol": [{"product": "N=C(C=O)C(N)(Cl)OCCO", "reaction_energy": -326, "barrier": 100, "error": 9}]}

{"reactant": "CC1=CCCCC1C(C)C", "reactions_kj_mol": [{"product": "C=CC.CC1=CCCCC1", "reaction_energy": 99, "barrier": 260, "error": 2, "type": "loss of propene"}, {"product": "CC/C=C\\C(C)=C\\C(C)C", "reaction_energy": 82, "barrier": 413, "error": 9}, {"product": "C[C@@H]1[C@@H]2CCC[C@H]1[C@@H](C)C2", "reaction_energy": -41, "barrier": 459, "error": 2}]}

{"reactant": "C=CC1(CCN)C=CCC1", "reactions_kj_mol": [{"product": "C[C@@H]1[C@@H]2C=CC[C@]12CCN", "reaction_energy": 6, "barrier": 184, "error": 3}, {"product": "C=CC1=CCCC1.C=CN", "reaction_energy": 51, "barrier": 232, "error": 3}, {"product": "C=CC1(C=C)C=CCC1.N", "reaction_energy": 58, "barrier": 297, "error": 3, "type": "loss of ammonia"}, {"product": "C#C.NCCC1=CCCC1", "reaction_energy": 147, "barrier": 306, "error": 3, "type": "loss of acetylene"}, {"product": "NCC[C@@]12C=C[C@@H](CC1)C2", "reaction_energy": -44, "barrier": 451, "error": 3}]}